Lowest calculated barriers found (electronic energies, gas phase; relative to separate molecules; closed-shell steps only; machine-learned potential)

CC(=O)Cl.N/N=C1\CCC1=O

| product | barrier (kcal/mol) | reaction energy (kcal/mol) | kind |
|---|---|---|---|
| CC/C(=N\N)C(=O)CC(=O)Cl | 70.5 ± 0.8 | -29.5 ± 0.8 |  |
| C[C@H](Cl)O[C@@]1(N=[NH2+])CC=C1[O-] | 80.4 ± 2.1 | 54.9 ± 2.1 | addition |